Calculated reaction path (gas phase, no zero-point energy; ±3 kJ/mol)

COC1=C=CC=C(SC)OC1 → C=C(OC)C1=CC1C(=O)SC ([3,3] sigmatropic shift)

Reactant (Å):
C 1.24 3.23 -0.01
O -0.03 2.59 -0.05
C -0.09 1.46 0.69
C 0.81 0.95 1.52
C 1.13 -0.32 1.83
C 0.97 -1.37 0.86
C 0.14 -1.33 -0.23
S 0.31 -2.57 -1.45
C -1.41 -2.87 -1.89
O -0.77 -0.40 -0.58
C -1.25 0.56 0.38
H 1.13 4.16 -0.56
H 2.00 2.60 -0.48
H 1.53 3.42 1.02
H 1.49 -0.59 2.82
H 1.52 -2.30 0.98
H -1.97 -3.23 -1.02
H -1.87 -1.98 -2.29
H -1.39 -3.65 -2.64
H -1.59 0.04 1.28
H -2.07 1.06 -0.11

Transition state (Å), 125 kJ/mol above it:
C 1.70 2.67 -0.24
O 0.30 2.46 -0.33
C -0.21 1.58 0.57
C 0.54 0.96 1.53
C 0.87 -0.22 2.02
C 0.90 -1.18 0.93
C -0.17 -1.34 0.04
S 0.24 -2.21 -1.47
C -1.39 -2.91 -1.83
O -1.34 -0.90 0.21
C -1.54 1.20 0.44
H 1.95 3.40 -1.00
H 2.25 1.74 -0.41
H 1.96 3.05 0.75
H 1.22 -0.41 3.03
H 1.85 -1.65 0.66
H -1.67 -3.63 -1.06
H -2.13 -2.13 -1.89
H -1.30 -3.42 -2.79
H -2.08 0.82 1.28
H -2.11 1.59 -0.40

Product (Å), at -14 kJ/mol:
C 1.57 2.41 -0.54
O 0.15 2.37 -0.49
C -0.37 1.87 0.67
C 0.14 0.59 1.12
C 0.35 -0.30 2.03
C 0.69 -0.73 0.63
C -0.25 -1.66 -0.07
S 0.52 -2.54 -1.40
C -0.90 -3.49 -1.95
O -1.42 -1.80 0.22
C -1.37 2.50 1.29
H 1.83 2.81 -1.51
H 2.00 1.41 -0.43
H 1.96 3.06 0.25
H 0.31 -0.64 3.05
H 1.72 -0.81 0.32
H -1.25 -4.12 -1.14
H -1.70 -2.83 -2.26
H -0.57 -4.10 -2.78
H -1.84 2.03 2.14
H -1.74 3.44 0.92

Changing bonds at start, saddle and product (Å; atoms numbered as listed): O10-C11 1.44, 2.13, 4.42; C4-C6 2.42, 2.26, 1.51